Addition, calculated barrier and reaction energy (gas phase, no zero-point energy; relative to the pair in contact; closed-shell steps only)

barrier, reaction energy in kcal/mol
- COCP(C)C.O=N[O-] → COCP(C)CN([O-])O: 59.6 ± 0.6, 31.7 ± 0.6
- CC#[O+].COCC(F)F → C=C(O)[O+](C)CC(F)F: 85.5 ± 0.7, 19.1 ± 0.6
- COCC(C)=O.O=[N+]=O → C=C(C[OH+]C)O[N+](=O)[O-]: 48.2 ± 0.7, 12.8 ± 0.6
- C=[NH2+].CC#CCOC → COC=C=C(C)C[NH3+]: 23.6 ± 0.6, -14.0 ± 0.6
- C=[NH2+].CC#CCOC → C=C=C(COC)[NH2+]C: 37.5 ± 0.6, -8.8 ± 0.6
- COCC=O.[N-]=[N+]=[N-] → COC/C([O-])=N\[NH+]=[N-]: 58.8 ± 0.6, 18.5 ± 0.6
- C=CCOC.O=[N+]=O → C=[O+]CC(C)[N+](=O)[O-]: 23.4 ± 0.6, -36.7 ± 0.6
- C#CCOC.C[O-] → [CH-]=C(COC)OC: 9.7 ± 0.3, -4.6 ± 0.3
- CC#[O+].COCC(C)=O → C=C(O)/[O+]=C(/C)COC: 87.7 ± 0.4, 26.1 ± 0.4
- C=C[O-].COCB(O)O → C=CO[B-](O)(O)COC: 14.5 ± 0.6, -4.2 ± 0.6
- C=[O+]C.COCCO → COCC[OH+]COC: 1.2 ± 0.3, -16.1 ± 0.3
- C=C(C)COC.[OH-] → [CH2-]C(C)(O)COC: 17.1 ± 0.3, 13.6 ± 0.3